Easiest reactions found, calculated (electronic energies, gas phase; machine-learned potential, ±0.03 eV)

reaction, reaction energy, barrier (eV)
C/C(N)=C(/C#N)C(C)O >> CC(=N)C(=C=N)C(C)O  0.97  2.28
C/C(N)=C(/C#N)C(C)O >> CC(=N)[C@@H](C#N)[C@H](C)O  0.15  2.59
C/C(N)=C(/C#N)C(C)O >> C/C(O)=C(/C#N)C(C)N  0.06  3.17
C/C(N)=C(/C#N)C(C)O >> C=C(N)[C@@H](C#N)[C@H](C)O  0.31  3.32
C/C(N)=C(/C#N)C(C)O >> C/C(N)=C1/C(=N)OC1C  0.51  3.54